Calculated reactions, lowest barriers found (electronic energies, gas phase; products apart; closed-shell steps only; from a machine-learned potential)

C[Si]1(N)C=CC=C1

| product | barrier (kcal/mol) | reaction energy (kcal/mol) |
|---|---|---|
| C[Si@]12[CH-]C=C[C@H]1[NH2+]2 | 58.0 ± 0.5 | 51.9 ± 0.5 |
| CC1C=CC=[Si]1N | 60.9 ± 0.5 | 33.4 ± 0.5 |
| N[Si@]12CC=C[C@H]1C2 | 65.6 ± 0.5 | 24.3 ± 0.5 |
| C=C/C=C\[Si](C)=N | 70.3 ± 0.5 | 40.9 ± 0.5 |


C=NNC(=C)C(C)ON

| product | barrier (kcal/mol) | reaction energy (kcal/mol) |
|---|---|---|
| C#N.CC(=N)C(C)ON | 38.2 ± 0.7 | -18.3 ± 0.6 |
| C=N/N=C(/C)C(C)ON | 59.0 ± 0.7 | -7.3 ± 0.6 |
| C/C(ON)=C1\CCNN1 | 73.5 ± 2.1 | -7.2 ± 0.6 |


C=C(O)OC(=N)C(C)Cl

| product | barrier (kcal/mol) | reaction energy (kcal/mol) |
|---|---|---|
| C=C=O.CC(Cl)C(N)=O | 10.0 ± 0.6 | -2.9 ± 0.6 |
| CC(=O)O.CC(Cl)C#N | 29.6 ± 0.6 | -14.6 ± 0.6 |
| C=C=O.CC(Cl)C(=N)O | 54.1 ± 0.6 | 9.5 ± 0.6 |
| C#CO.CC(Cl)C(N)=O | 57.6 ± 0.6 | 30.7 ± 0.6 |
| CC(=O)OC(=N)C(C)Cl | 57.7 ± 0.6 | -19.1 ± 0.6 |
| C=CC(=N)OC(=C)O.Cl | 68.3 ± 0.6 | 19.1 ± 0.6 |